CCCOCOC with 6 partners: lowest computed barriers found (gas phase, no zero-point energy; reactants and products apart; closed-shell steps only; ±2 kJ/mol)

- hydrogen bromide → CCCO.COCBr (barrier 117 kJ/mol, reaction energy -3 kJ/mol)
- hydroxyborane → CCCOBO.COC (barrier 191 kJ/mol, reaction energy -181 kJ/mol)
- hydrogen fluoride → CCCO.COCF (barrier 192 kJ/mol, reaction energy 11 kJ/mol)
- water → CCCOCO.CO (barrier 270 kJ/mol, reaction energy 21 kJ/mol)
- borane → B.C=O.CCCOC (barrier 272 kJ/mol, reaction energy 67 kJ/mol)
- methyl vinyl ether → C=COCCOCCC.CO (barrier 389 kJ/mol, reaction energy -14 kJ/mol)